Lowest calculated barriers found (electronic energies, gas phase; reactants and products apart; closed-shell steps only; from a machine-learned potential)

CC1CC2[PH]3=NC23S1
→ CC1CC=C(N=P)S1: barrier 86 ± 2 kJ/mol; energy change 6 ± 2 kJ/mol
→ C[C@@H]1C[C@H]2P3N[C@]23S1: barrier 217 ± 2 kJ/mol; energy change 70 ± 2 kJ/mol  ([1,2] hydrogen shift)
→ CC(CC=P)SC#N: barrier 218 ± 2 kJ/mol; energy change 29 ± 2 kJ/mol

* * *

CNC1CC(C)=NCN1
→ CNC1C=C(C)[N-]C[NH2+]1: barrier 259 ± 3 kJ/mol; energy change 166 ± 3 kJ/mol  (hydrogen shift)
→ C=NC(=C)C.CNC=N: barrier 266 ± 3 kJ/mol; energy change 123 ± 3 kJ/mol  (retro-[4+2] cycloaddition)
→ C=NC(=C)CC(N)NC: barrier 339 ± 3 kJ/mol; energy change 90 ± 3 kJ/mol

* * *

Br[C@@H]1[C@@H]2[C@@H](C3CC3)[C@H]12
→ BrC1C=C(C2CC2)C1: barrier 270 ± 2 kJ/mol; energy change -78 ± 2 kJ/mol
→ C=CC[C@@H]1[C@H]2[C@@H](Br)[C@@H]12: barrier 289 ± 9 kJ/mol; energy change -21 ± 2 kJ/mol

* * *

CC(S)ON.CC([SiH3])(P)S
→ C[C@@H](S)O[SiH2][C@@](C)(P)S.N: barrier 280 ± 9 kJ/mol; energy change -310 ± 3 kJ/mol

* * *

CN(C)[C@@]12C=C(O)[C@@H]1[Si@@H]2C
→ CN(C)C1=CC(O)=C[SiH]1C: barrier 30 ± 3 kJ/mol; energy change -215 ± 3 kJ/mol  (ring opening)
→ C=[SiH]C1(N(C)C)C=C(O)C1: barrier 226 ± 3 kJ/mol; energy change 59 ± 3 kJ/mol

* * *

CC(C)[C@@H]1[C@@H]2[C@H]1[C@@H]2[C@@H]1CO1
→ CC(C)[C@@H]1[C@H]2[C@@H](CC=O)[C@@H]12: barrier 255 ± 9 kJ/mol; energy change -92 ± 2 kJ/mol
→ CC(C)[C@H]1[C@@H]2/C(=C/CO)[C@@H]21: barrier 291 ± 2 kJ/mol; energy change -28 ± 2 kJ/mol
→ CC(C)=C[C@@H]1C[C@@H]1[C@@H]1CO1: barrier 359 ± 2 kJ/mol; energy change -93 ± 2 kJ/mol

* * *

C=C([SiH3])C(=O)C1(O)CCS1
→ C=C([SiH3])C(=O)C(=O)CCS: barrier 176 ± 9 kJ/mol; energy change -22 ± 3 kJ/mol
→ CC([SiH3])=C=O.O=C1CCS1: barrier 232 ± 3 kJ/mol; energy change 3 ± 3 kJ/mol
→ C=C([SiH3])C(=O)/C(O)=C\CS: barrier 235 ± 9 kJ/mol; energy change 14 ± 3 kJ/mol
→ C=C([SiH3])[C@@]12OCC[C@]1(O)S2: barrier 237 ± 9 kJ/mol; energy change 8 ± 3 kJ/mol
→ C=C([SiH3])/C(O)=C(\O)CC=S: barrier 240 ± 9 kJ/mol; energy change 50 ± 3 kJ/mol
→ CC([SiH3])=C=O.OC1=CCS1: barrier 267 ± 3 kJ/mol; energy change 106 ± 3 kJ/mol
→ C=C([SiH3])C(=O)C(=O)SCC: barrier 347 ± 3 kJ/mol; energy change -49 ± 3 kJ/mol

* * *

CN/C(C#CC(=N)N)=C/F
→ CNC1=C=C=C(N)NC1F: barrier 242 ± 3 kJ/mol; energy change 134 ± 3 kJ/mol  (ring closure (ring of 6))